[1,4] shift of a group, calculated reaction energy and barrier (electronic energies, gas phase)

(reaction energy, barrier; kcal/mol)
- C=C=C(O)OP[SiH3] → C=C([SiH3])[C-](O)[O+]=P: +1.9 ± 0.5, 8.9 ± 0.5
- C=C(C)SC1=C=NN=CB1 → C=C(C)/[S+]=C(\C#N)[BH-]1C=N1: -24.1 ± 0.7, 12.9 ± 2.2
- CSN=C=C=O → CC([O-])=C=[N+]=S: -23.1 ± 0.4, 46.9 ± 0.5
- CCO/C(=N\N)SCC → CC[NH2+]/N=C(\[O-])SCC: -7.5 ± 0.6, 50.4 ± 2.1